Calculated reactions, lowest barriers found (electronic energies, gas phase; products apart; from a machine-learned potential, ±3 kJ/mol)

C[C@@H]1C[C@@]1(C#CF)CN
* C=CCC(=C=CF)CN, barrier 142 kJ/mol; energy change -65 kJ/mol
* C=N.C[C@@H]1C[C@@H]1C#CF, barrier 428 kJ/mol; energy change 103 kJ/mol